Easiest computed reactions found for C[Si](C)(C)C#N, by partner (gas phase, no zero-point energy; relative to separate molecules; closed-shell steps only; machine-learned potential, ±0.6 kcal/mol)

- nitrone → CN1CN=C([Si](C)(C)C)O1 (barrier 15 kcal/mol, reaction energy -14 kcal/mol)
- hydrogen chloride → C[Si](C)(C)C(=N)Cl (barrier 34 kcal/mol, reaction energy 5 kcal/mol)
- phosphine → C[Si](C)(C)C(=N)P (barrier 52 kcal/mol, reaction energy 7 kcal/mol)
- phosphaethene → C=PC(=N)[Si](C)(C)C (barrier 44 kcal/mol, reaction energy 4 kcal/mol)
- dimethylborane → CB(C)/N=C\[Si](C)(C)C (barrier 12 kcal/mol, reaction energy -23 kcal/mol)
- methylamine → CNC(=N)[Si](C)(C)C (barrier 59 kcal/mol, reaction energy -2 kcal/mol)